Partners for C#CC=[N+]=[N-]: lowest calculated barriers found (gas phase, no zero-point energy; reactants and products apart; from a machine-learned potential, ±0.6 kcal/mol)

| partner | products | barrier (kcal/mol) | reaction energy (kcal/mol) |
|---|---|---|---|
| vinyl alcohol | C#C[C@H]1N=NC[C@H]1O | 18.1 | -31.7 |
| formonitrile oxide | [N-]=[N+]=Cc1ccno1 | 11.8 | -81.4 |
| hydrazoic acid | [N-]=[N+]=Cc1c[nH]nn1 | 19.0 | -65.0 |
| methyl azide | Cn1cc(C=[N+]=[N-])nn1 | 17.0 | -70.0 |
| boron trifluoride | F.[N-]=[N+]=CC#CB(F)F | 41.0 | 23.4 |
| hydrazine | C#C[CH-][NH2+]N.N#N | 24.8 | -19.8 |
| dimethylamine | C#C[CH-][NH+](C)C.N#N | 22.7 | -16.1 |